Computed reactions, easiest found (gas phase, no zero-point energy; products apart; closed-shell steps only)

Reactions of C(=CC1CCC1)=CC1CC1

| product | barrier (kcal/mol) | reaction energy (kcal/mol) | kind |
|---|---|---|---|
| C=CCC=C=CC1CCC1 | 62.5 ± 2.0 | -5.1 ± 0.4 |  |
| C#CCC1CCC1.C1=CC1 | 75.5 ± 0.4 | +53.1 ± 0.4 |  |


Reactions of CCC=C=CSC

| product | barrier (kcal/mol) | reaction energy (kcal/mol) | kind |
|---|---|---|---|
| C#CCCC.C=S | 46.8 ± 0.5 | +29.0 ± 0.5 |  |
| C#CCSC.C=C | 62.2 ± 0.5 | +30.9 ± 0.5 | loss of ethylene |
| C#C/C=C\C.CS | 65.7 ± 2.1 | +22.5 ± 0.5 | loss of methanethiol |
| C.CCC#CC=S | 79.8 ± 0.5 | +17.2 ± 0.5 | loss of methane |
| CCC1C=CSC1 | 95.0 ± 0.5 | -30.0 ± 0.5 |  |


Reactions of CC(=O)OC=C=Cc1ccc(C#N)cc1

| product | barrier (kcal/mol) | reaction energy (kcal/mol) | kind |
|---|---|---|---|
| CC(=O)O[C]/C=C\c1ccc(C#N)cc1 | 63.5 ± 1.1 | +34.7 ± 1.1 | [1,2] hydrogen shift |
| CC(=O)O/C=C1/C=C2C=CC1(C#N)C=C2 | 94.6 ± 1.1 | +77.1 ± 1.1 | ring closure (ring of 6) |


Reactions of C#CC=C=CNC(C)=O

| product | barrier (kcal/mol) | reaction energy (kcal/mol) | kind |
|---|---|---|---|
| C#CC=C=C/N=C(\C)O | 44.4 ± 0.6 | +11.4 ± 0.6 | [1,3] hydrogen shift |
| C=C1C=C1/C=N/C(C)=O | 50.6 ± 0.7 | +14.4 ± 0.7 |  |
| C#CC(C#C)OC(C)=N | 57.8 ± 0.6 | +26.0 ± 0.6 | [3,3] sigmatropic shift |
| C#C/C=C\C=N\C(C)=O | 59.3 ± 0.6 | -11.3 ± 0.6 | [1,3] hydrogen shift |


Reactions of C=C(C)C=C=CCl

| product | barrier (kcal/mol) | reaction energy (kcal/mol) | kind |
|---|---|---|---|
| CC1=C/C(=C\Cl)C1 | 36.5 ± 0.5 | -6.0 ± 0.5 | ring closure (ring of 4) |
| C#C/C=C(/C)CCl | 49.5 ± 0.5 | -1.2 ± 0.5 | [1,5] shift of a group |
| CC(C)=CC#CCl | 51.9 ± 0.5 | +3.6 ± 0.5 | [1,5] hydrogen shift |
| C#C/C=C(\C)CCl | 65.0 ± 0.5 | -1.3 ± 0.5 | [1,5] shift of a group |
| CC1=CC=C(Cl)C1 | 65.7 ± 0.5 | -32.4 ± 0.5 |  |
| C#CCCl.C=C=C | 74.8 ± 0.5 | +44.0 ± 0.5 |  |
| C#CC.C#CCCl | 76.7 ± 0.5 | +42.6 ± 0.5 |  |


Reactions of CSC=C=CF

| product | barrier (kcal/mol) | reaction energy (kcal/mol) | kind |
|---|---|---|---|
| C#CCF.C=S | 48.6 ± 0.4 | +29.8 ± 0.4 |  |
| C#CC(F)SC | 62.3 ± 0.5 | +2.7 ± 0.4 | [1,3] shift of a group |
| C/C(C=S)=C\F | 70.4 ± 0.4 | -23.2 ± 0.4 | [1,3] shift of a group |
| CSC1C=C1F | 78.2 ± 2.0 | +24.2 ± 0.4 |  |


Reactions of C=C=Cc1ccccc1

| product | barrier (kcal/mol) | reaction energy (kcal/mol) | kind |
|---|---|---|---|
| C=C1C=C2C=CC=CC12 | 50.4 ± 0.5 | +31.8 ± 0.4 | ring closure (ring of 4) |
| C1=CC2=CC=CC2C=C1 | 67.9 ± 0.4 | +1.6 ± 0.4 |  |
| C1=Cc2ccccc2C1 | 68.0 ± 0.4 | -31.3 ± 0.4 |  |
| C=C1C=C2C=CC1C=C2 | 99.0 ± 0.4 | +77.2 ± 0.4 | ring closure (ring of 6) |
| C=C1[C@@H]2C3=CC=C[C@H]1[C@@H]32 | 111.4 ± 0.6 | +76.4 ± 0.5 |  |


Reactions of C=C=C[SiH3]

| product | barrier (kcal/mol) | reaction energy (kcal/mol) | kind |
|---|---|---|---|
| C#CC[SiH3] | 52.5 ± 0.3 | +2.7 ± 0.3 | [1,3] shift of a group |
| C=CC=[SiH2] | 56.2 ± 0.3 | +6.8 ± 0.3 | [1,3] hydrogen shift |
| CC1=C[SiH2]1 | 56.9 ± 0.3 | +2.1 ± 0.3 |  |
| [SiH3]C1=CC1 | 68.3 ± 2.0 | +19.1 ± 0.3 |  |
| C#CC=[SiH2].[H][H] | 71.0 ± 0.3 | +54.4 ± 0.3 | loss of hydrogen |